Isomers, calculated energies in kJ/mol (electronic energies, gas phase; best shapes found; machine-learned potential, ±3 kJ/mol)

| isomer | energy |
|---|---|
| C=C(C)c1ccc(C(=O)O)s1 | 0 |
| C/C=C/c1ccc(C(=O)O)s1 | 0 |
| C=CCc1ccc(C(=O)O)s1 | 24 |
| O=C(O)c1ccc(C2CC2)s1 | 45 |
| O=C(O)C=C=CC(=S)C1CC1 | 228 |
| O=C(O)C12C=CC(=CCC1)S2 | 232 |

---

| isomer | energy |
|---|---|
| O=C(Cl)N1CC(Cl)OCC1=O | 0 |
| O=C(Cl)OC1=NCC(Cl)OC1 | 56 |
| O=CC/N=C(\CCl)OC(=O)Cl | 97 |

---

| isomer | energy |
|---|---|
| NC1CC(C(=O)O)=CC1=C=S | 0 |
| N/C=C\C(=C/C=C=S)C(=O)O | 51 |
| N/C=C/C(=C\C=C=S)C(=O)O | 51 |
| NC/C=C(\C=C=C=S)C(=O)O | 128 |

---

| isomer | energy |
|---|---|
| CS(=O)c1cccs1 | 0 |
| CSC1=CC(C=O)S1 | 46 |
| [CH2-][S+](O)c1cccs1 | 116 |
| C=C=CC(=S)S(C)=O | 183 |
| C[S+]1OC2C=C[C-]1S2 | 253 |
| CS(=O)S1#CC=CC=1 | 308 |

---

| isomer | energy |
|---|---|
| N#CCc1ccc(CCO)s1 | 0 |
| N#CCC1=CCC2(CCO2)S1 | 103 |
| N#CC[C@H]1C=C[C@@]2(C[C@@H]2O)S1 | 117 |

---

| isomer | energy |
|---|---|
| CC1CSC1(C)C | 0 |
| C=C(C)C(C)(C)S | 16 |
| C=C(C)C(C)CS | 20 |

---

| isomer | energy |
|---|---|
| CC1=CC=NCC1CO | 0 |
| CC1=CCNC=C1CO | 4 |
| CC1=C(CO)CNC=C1 | 7 |
| C=C(CO)/C(C)=C\C=N | 70 |
| C=N/C=C\C(C)=C\CO | 95 |

---

| isomer | energy |
|---|---|
| C[C@H]1CO[C@](C)(O)CN1 | 0 |
| C[C@H]1CO[C@@](C)(CN)O1 | 22 |
| C/C(=C/N)OC(C)CO | 83 |
| C=C(CN)OCC(C)O | 95 |

---

| isomer | energy |
|---|---|
| C/N=C1/CC[C@H](C)[C@@](F)(S)O1 | 0 |
| C/N=C(\O)CCC(C)C(F)=S | 25 |
| CN=C=CC[C@H](C)[C@@](O)(F)S | 110 |

---

| isomer | energy |
|---|---|
| Nc1ccc(Cl)s1 | 0 |
| N=C1C=CC(Cl)S1 | 17 |
| N=C1CC=C(Cl)S1 | 31 |
| N=C=CCC(=S)Cl | 140 |
| NC=C=CC(=S)Cl | 163 |